Computed reactions, easiest found (gas phase, electronic energies; reactants and products apart; closed-shell steps only)

**NC/C(=C\CF)CC(=O)F**
  F.O=C1C/C(=C/CF)CN1   Ea = 27.4 ± 0.7 kcal/mol; reaction energy -3.9 ± 0.7 kcal/mol  (loss of hydrogen fluoride)
  OC1(F)C/C(=C/CF)CN1   Ea = 36.9 ± 0.7 kcal/mol; reaction energy +0.7 ± 0.7 kcal/mol
  C=C/C(=C/N)CC(=O)F.F   Ea = 58.7 ± 0.7 kcal/mol; reaction energy +0.4 ± 0.7 kcal/mol  (loss of hydrogen fluoride)
  F.NC/C(C=C=O)=C\CF   Ea = 62.5 ± 0.7 kcal/mol; reaction energy +27.0 ± 0.7 kcal/mol  (loss of hydrogen fluoride)
  C=C/C(=C\C(=O)F)CN.F   Ea = 72.0 ± 0.7 kcal/mol; reaction energy +7.5 ± 0.7 kcal/mol  (loss of hydrogen fluoride)
  NCC1=C[C@H](F)O[C@@H]1CF   Ea = 77.4 ± 0.7 kcal/mol; reaction energy +9.9 ± 0.7 kcal/mol
  NCC(/C=C(/O)F)=C\CF   Ea = 80.3 ± 0.7 kcal/mol; reaction energy +23.2 ± 0.7 kcal/mol  ([1,3] hydrogen shift)

---

**N#CC1=C=NC(O)=N1**
  N#CC1=C=[NH+]C([O-])=N1   Ea = 34.9 ± 2.1 kcal/mol; reaction energy -30.4 ± 2.1 kcal/mol  ([1,3] hydrogen shift)
  N#CC1=C=NC(=O)N1   Ea = 40.6 ± 2.1 kcal/mol; reaction energy -14.5 ± 2.1 kcal/mol  ([1,3] hydrogen shift)
  OC1=NC2=C=NC2=N1   Ea = 56.8 ± 2.1 kcal/mol; reaction energy +45.3 ± 2.1 kcal/mol  (ring closure (ring of 4))
  N#CC1=NC(=O)N=C1   Ea = 84.7 ± 2.1 kcal/mol; reaction energy -60.6 ± 2.1 kcal/mol  ([1,5] hydrogen shift)

---

**CC#C[SiH2]O.CP1C=NN1**
  C=C=C([SiH2]O)C1NNP1C   Ea = 34.7 ± 0.7 kcal/mol; reaction energy -8.6 ± 0.7 kcal/mol  (addition)
  C=C=C([SiH2]O)N1CP(C)N1   Ea = 40.8 ± 0.7 kcal/mol; reaction energy -2.9 ± 0.7 kcal/mol  (addition)
  C/C(=C\[SiH2]O)N1N=CP1C   Ea = 42.1 ± 0.7 kcal/mol; reaction energy -30.8 ± 0.7 kcal/mol  (addition)
  C/C=C(\O)[SiH2][N+]12C=P1(C)[N-]2   Ea = 59.5 ± 0.9 kcal/mol; reaction energy +8.6 ± 0.7 kcal/mol

---

**CN/C(C)=C(/COC)NC**
  C=C(NC)C(C)NC.C=O   Ea = 48.2 ± 0.7 kcal/mol; reaction energy +9.2 ± 0.7 kcal/mol  (loss of formaldehyde)
  C=C(NC)C(C)(NC)OC   Ea = 52.5 ± 0.7 kcal/mol; reaction energy -5.6 ± 0.7 kcal/mol  ([1,3] shift of a group)
  C=C(NC)C(=C)NC.CO   Ea = 53.3 ± 0.7 kcal/mol; reaction energy +8.9 ± 0.7 kcal/mol  (loss of methanol)

---

**C/C=C(\C)C(=O)N(C)CN**
  C/C=C(C)/C(O)=N/C.C=N   Ea = 50.7 ± 0.7 kcal/mol; reaction energy +31.4 ± 0.7 kcal/mol
  C/C=C(\C)C(=O)NC.C=N   Ea = 66.1 ± 0.7 kcal/mol; reaction energy +17.6 ± 0.7 kcal/mol

---

**O=C1OCOCO1**
  C=O.C=O.O=C=O   Ea = 40.1 ± 0.3 kcal/mol; reaction energy +13.5 ± 0.3 kcal/mol
  C=O.O=C1OCO1   Ea = 65.6 ± 0.3 kcal/mol; reaction energy +25.4 ± 0.3 kcal/mol  (loss of formaldehyde)
  O=COCOC=O   Ea = 76.6 ± 0.3 kcal/mol; reaction energy -5.7 ± 0.3 kcal/mol

---

**C/C(O)=C/CF.COCC=O**
  C=C(O)[C@H](CF)[C@@H](O)COC   Ea = 26.5 ± 0.8 kcal/mol; reaction energy -15.1 ± 0.8 kcal/mol  (addition)
  COCC(=O)[C@H](CF)[C@H](C)O   Ea = 43.6 ± 0.8 kcal/mol; reaction energy -23.6 ± 0.8 kcal/mol  (addition)
  COCC(O)C/C(O)=C/CF   Ea = 73.2 ± 0.8 kcal/mol; reaction energy -17.8 ± 0.8 kcal/mol  (addition)
  COCC(=O)C(C)(O)CCF   Ea = 76.9 ± 0.8 kcal/mol; reaction energy -27.1 ± 0.8 kcal/mol  (addition)

---

**SC/N=N/S.SC1N=CCS1**
  S/C=N/N(S)[C@H]1CS[C@@H](S)N1   Ea = 30.2 ± 0.8 kcal/mol; reaction energy -14.5 ± 0.8 kcal/mol  (addition)
  SCNN(S)C1CSC(S)=N1   Ea = 34.9 ± 0.8 kcal/mol; reaction energy -19.6 ± 0.8 kcal/mol  (addition)

---

**CC(=S)C(=C=O)NC=N**
  CC(=S)c1[nH]c[nH+]c1[O-]   Ea = 12.3 ± 0.6 kcal/mol; reaction energy -32.8 ± 0.6 kcal/mol  (ring closure (ring of 5))
  C#N.CC(=S)C(=N)C=O   Ea = 59.9 ± 0.6 kcal/mol; reaction energy +13.9 ± 0.7 kcal/mol  (loss of hydrogen cyanide)
  N=CNC1=C(S)CC1=O   Ea = 68.2 ± 0.6 kcal/mol; reaction energy -5.4 ± 0.6 kcal/mol

---

**C[C@]12CC[C@@]1(C#N)[C@H]2C#N**
  CC1=CC[C@@H](C#N)[C@H]1C#N   Ea = 61.6 ± 0.7 kcal/mol; reaction energy -23.8 ± 0.7 kcal/mol
  CC1(C=C=N)CC=C1C#N   Ea = 83.0 ± 2.2 kcal/mol; reaction energy +22.3 ± 0.7 kcal/mol

---

**CC#CC(C)=N.CC1=C=C(N)S1**
  CC(N)=C=C(C)C1=C(C)SC1=N   Ea = -0.3 ± 0.8 kcal/mol; reaction energy -75.9 ± 0.8 kcal/mol  (addition)

---

**C#CC(=C)C(C)C=O**
  C#C/C(C)=C\C.[C-]#[O+]   Ea = 44.5 ± 0.3 kcal/mol; reaction energy -3.4 ± 0.3 kcal/mol  (loss of carbon monoxide)
  C#C/C(C)=C/C.[C-]#[O+]   Ea = 46.4 ± 0.3 kcal/mol; reaction energy -1.8 ± 0.3 kcal/mol  (loss of carbon monoxide)
  C=C=C=CO/C=C/C   Ea = 54.9 ± 0.3 kcal/mol; reaction energy +24.8 ± 0.3 kcal/mol  ([3,3] sigmatropic shift)
  C[C@H]1C2=C=CO[C@H]1C2   Ea = 61.9 ± 0.3 kcal/mol; reaction energy +49.3 ± 0.3 kcal/mol
  C#C[C@]1(C)C[C@H]1C=O   Ea = 79.4 ± 2.0 kcal/mol; reaction energy +4.8 ± 0.3 kcal/mol
  C[C@H]1C2=C=C[C@H]1OC2   Ea = 80.6 ± 0.3 kcal/mol; reaction energy +59.3 ± 0.3 kcal/mol
  C[C@H]1C2=C=C[C@@H]1OC2   Ea = 81.0 ± 0.3 kcal/mol; reaction energy +60.8 ± 0.3 kcal/mol
  C=C1C=COC=C1C   Ea = 81.6 ± 0.3 kcal/mol; reaction energy -31.6 ± 0.3 kcal/mol
  C#C[C@]1(C)C[C@@H]1C=O   Ea = 82.1 ± 2.0 kcal/mol; reaction energy +4.7 ± 0.3 kcal/mol